Easiest reactions found, calculated (electronic energies, gas phase; relative to separate molecules; ±0.9 kcal/mol)

product, barrier, reaction energy (kcal/mol)

**COOC(=O)O.O=N[C@H]1O[C@H]1Cl**
COOC(=O)ON(O)[C@H]1O[C@H]1Cl	26.3	8.5  (addition)